Calculated reaction path (gas phase, electronic energies; ±0.02 eV)

Cc1ccc(CC(O)(C#N)CCl)cc1 → Cc1ccc(C)cc1.N#CC(=O)CCl

Start (Å)
C 1.4 2.1 -0.3
O 2.0 1.9 1.0
C 2.3 3.0 -1.0
N 3.0 3.8 -1.6
C 1.3 0.8 -1.2
C 0.1 2.9 -0.2
Cl -1.0 2.2 1.0
C 0.5 -0.2 -0.6
C 0.9 -1.0 0.5
C 0.1 -2.0 1.0
C -1.2 -2.2 0.6
C -2.1 -3.2 1.2
C -1.7 -1.4 -0.5
C -0.8 -0.5 -1.1
H 1.3 1.5 1.5
H 1.0 1.1 -2.2
H 2.3 0.5 -1.3
H 0.3 3.9 0.2
H -0.4 2.9 -1.1
H 1.9 -0.9 0.8
H 0.5 -2.6 1.8
H -1.5 -4.1 1.6
H -2.6 -2.8 2.1
H -2.9 -3.6 0.5
H -2.6 -1.6 -0.9
H -1.2 0.1 -1.9

Saddle point (Å), 3.94 eV above the start
C 1.2 2.5 -0.2
O 1.3 2.2 1.1
C 2.5 2.9 -0.9
N 3.4 3.3 -1.5
C 0.9 0.8 -1.2
C 0.1 3.4 -0.6
Cl -1.5 2.8 -0.1
C 0.3 -0.3 -0.5
C 1.0 -1.1 0.4
C 0.4 -2.2 1.1
C -1.0 -2.4 0.9
C -1.7 -3.5 1.6
C -1.7 -1.6 -0.0
C -1.1 -0.6 -0.7
H 1.0 1.3 0.1
H 0.3 1.2 -2.0
H 2.0 0.6 -1.5
H 0.3 4.4 -0.2
H 0.1 3.6 -1.7
H 2.0 -0.9 0.5
H 0.9 -2.8 1.7
H -1.0 -4.3 2.0
H -2.2 -3.1 2.5
H -2.4 -4.0 1.0
H -2.8 -1.8 -0.2
H -1.7 0.0 -1.4

Product (Å), +0.73 eV from the start
C 1.7 3.7 0.4
O 1.8 3.1 1.5
C 2.9 4.3 -0.2
N 3.7 4.8 -0.8
C 1.0 0.4 -1.3
C 0.4 3.9 -0.3
Cl -1.0 3.1 0.5
C 0.2 -0.7 -0.6
C 0.8 -1.6 0.3
C 0.1 -2.6 0.9
C -1.3 -2.7 0.7
C -2.1 -3.8 1.3
C -1.9 -1.8 -0.2
C -1.2 -0.8 -0.9
H 1.6 1.0 -0.5
H 0.3 1.1 -1.8
H 1.7 -0.0 -2.0
H 0.2 4.9 -0.4
H 0.5 3.5 -1.3
H 1.9 -1.5 0.5
H 0.6 -3.2 1.6
H -1.4 -4.7 1.6
H -2.5 -3.4 2.3
H -2.9 -4.1 0.7
H -2.9 -1.9 -0.5
H -1.6 -0.2 -1.5

Changing bonds at start, saddle and product (Å; atoms numbered as listed): C1–C5 1.55, 2.04, 3.74; O2–H15 0.96, 1.36, 2.93; C5–H15 2.73, 1.41, 1.09


C=CNC(O)(F)CC → C=C/N=C(\O)CC.F (loss of hydrogen fluoride)

Start (Å)
C -1.8 2.2 -1.2
C -1.5 1.3 -0.2
N -0.3 0.7 -0.0
C -0.2 -0.7 0.5
O -1.2 -0.9 1.4
F -0.6 -1.5 -0.6
C 1.1 -1.1 1.0
C 2.2 -0.8 -0.0
H -2.7 2.7 -1.2
H -1.1 2.4 -2.0
H -2.2 1.2 0.6
H 0.4 0.8 -0.8
H -2.0 -1.0 1.0
H 1.1 -2.1 1.2
H 1.3 -0.5 1.9
H 3.2 -1.2 0.4
H 2.4 0.2 -0.2
H 2.1 -1.3 -1.0

Saddle point (Å), 1.56 eV above the start
C -2.0 1.7 -1.4
C -1.5 1.3 -0.2
N -0.3 0.6 -0.1
C -0.2 -0.4 0.7
O -1.2 -0.9 1.4
F 0.1 -1.3 -1.4
C 1.1 -1.0 1.1
C 2.3 -0.5 0.3
H -2.9 2.3 -1.4
H -1.5 1.5 -2.3
H -2.0 1.6 0.7
H 0.1 0.3 -1.0
H -2.0 -0.6 1.0
H 1.0 -2.1 0.9
H 1.2 -0.8 2.1
H 3.2 -1.0 0.7
H 2.4 0.6 0.4
H 2.2 -0.8 -0.7

Product (Å), -0.11 eV from the start
C -2.1 1.3 -1.5
C -1.6 1.1 -0.3
N -0.4 0.4 -0.1
C -0.2 -0.4 0.9
O -1.2 -0.6 1.8
F 1.0 0.7 -2.3
C 1.0 -1.1 1.3
C 2.2 -0.7 0.4
H -3.0 1.9 -1.6
H -1.6 0.9 -2.4
H -2.1 1.5 0.6
H 0.6 0.6 -1.5
H -2.0 -0.3 1.5
H 0.8 -2.1 1.2
H 1.2 -0.8 2.3
H 3.1 -1.2 0.7
H 2.4 0.4 0.4
H 2.0 -1.0 -0.7

Changing bonds at start, saddle and product (Å; atoms numbered as listed): N3–H12 1.01, 1.06, 1.69; C4–F6 1.41, 2.21, 3.62; F6–H12 2.54, 1.60, 0.95


CC/C=C/C(C)=O → C/C=C/C=C(/C)O ([1,5] hydrogen shift)

Start (Å)
C -0.4 -0.3 -0.5
C 0.3 -0.2 0.7
C 1.7 -0.0 0.8
C -1.9 -0.5 -0.6
C -2.4 -0.7 -2.0
O -2.6 -0.5 0.4
C 2.1 1.2 1.6
H 0.2 -0.3 -1.5
H -0.4 -0.2 1.6
H 2.2 -0.0 -0.2
H 2.1 -0.9 1.4
H -2.0 -1.6 -2.4
H -3.5 -0.8 -1.9
H -2.2 0.2 -2.6
H 3.1 1.3 1.7
H 1.6 1.2 2.6
H 1.7 2.1 1.0

Saddle point (Å), 2.83 eV above the start
C -0.6 0.6 -1.0
C 0.0 1.1 0.2
C 1.2 0.5 0.6
C -1.2 -0.6 -0.7
C -1.9 -1.4 -1.7
O -1.0 -1.2 0.5
C 1.9 0.9 1.9
H -0.2 0.8 -2.0
H -0.6 1.4 1.0
H 1.9 0.1 -0.2
H 0.4 -0.4 0.8
H -1.5 -2.4 -1.8
H -3.0 -1.6 -1.4
H -1.9 -1.0 -2.7
H 2.5 0.1 2.3
H 1.2 1.2 2.6
H 2.6 1.8 1.7

Product (Å), +0.34 eV from the start
C -0.7 0.4 -0.8
C 0.1 1.1 0.3
C 1.2 0.6 0.8
C -1.0 -0.9 -0.9
C -1.8 -1.5 -1.9
O -0.6 -1.8 0.1
C 2.0 1.2 2.0
H -1.1 1.1 -1.5
H -0.3 2.0 0.7
H 1.7 -0.3 0.4
H -0.2 -1.3 0.8
H -1.3 -2.3 -2.4
H -2.7 -1.9 -1.5
H -2.1 -0.7 -2.7
H 2.1 0.6 2.8
H 1.5 2.2 2.3
H 3.0 1.5 1.6

Changing bonds at start, saddle and product (Å; atoms numbered as listed): C3–H11 1.09, 1.30, 2.34; O6–H11 4.79, 1.59, 0.96